Isomers by computed energy, kcal/mol (electronic energies, gas phase; best shapes found; from a machine-learned potential, ±0.6 kcal/mol)

N#CCCC(=N)C=S  0
CC(C#N)C(=N)C=S  0
N#C[C@@H]1C[C@@]1(N)C=S  11
N=C=CCC(=N)C=S  25

CB1NC[C@@H](C)[C@H]1N  0
CC1=C[B-](C)(N)[NH2+]C1  3
C=C(C)C(N)B(C)N  6
CCCNB(C)C=N  12
CBNCC(C)C=N  16